[R]C1=CC(=O)NC1=O with dimethylamine (addition): computed barriers for 5 substituents R (electronic energies, gas phase; relative to separate molecules; lowest routes found; machine-learned potential, ±0.8 kcal/mol)

R = chloro: CNC.O=C1C=C(Cl)C(=O)N1 → CN(C)C1(O)NC(=O)C=C1Cl

barrier, kcal/mol
C=CC1=CC(=O)NC1=O.CNC → C=CC1=CC(=O)NC1(O)N(C)C: 32.6
CCC1=CC(=O)NC1=O.CNC → CCC1=CC(=O)NC1(O)N(C)C: 33.8
CNC.O=C1C=C(Cl)C(=O)N1 → CN(C)C1(O)NC(=O)C=C1Cl: 29.5
CNC.CS(=O)C1=CC(=O)NC1=O → CN(C)C1(O)NC(=O)C=C1S(C)=O: 29.1
CNC.O=C1C=C([SiH3])C(=O)N1 → CN(C)C1(O)NC(=O)C=C1[SiH3]: 35.3